Partners for CN(C)/C=C/[SiH3]: lowest computed barriers found (gas phase, electronic energies; relative to separate molecules; products apart, ions in contact; closed-shell steps only; from a machine-learned potential, ±3 kJ/mol)

barrier and reaction energy in kJ/mol
boron trifluoride → CN(C)/C=C/[SiH2]F.FBF   88   -11
cyclopentadiene → CN(C)[C@@H]1[C@@H]([SiH3])[C@@H]2C=C[C@H]1C2   97   -75
hydrogen sulfide → CN(C)C(S)C[SiH3]   97   -65
imidazole → C[N+](C)=CC[SiH3].c1c[n-]cn1   108   84
methanethiol → CSC(C[SiH3])N(C)C   111   -69
pyridine → CN(C)[C@@H]1[C@@H]2C=C[C@@H](N=C2)[C@H]1[SiH3]   134   26
dimethylamine → CN(C)/C=C/[SiH2]N(C)C.[H][H]   161   -38
ammonia → CN(C)/C=C/[SiH2]N.[H][H]   171   -34
silane → CN(C)CC([SiH3])[SiH3]   184   -100
methyl vinyl ether → COCC[SiH2]/C=C/N(C)C   223   -114
phenol → CN(C)CC([SiH3])Oc1ccccc1   252   -7
trimethylphosphine → CN(C)C(C[SiH3])CP(C)C   301   -59